Lowest calculated barriers found (electronic energies, gas phase; reactants and products apart; closed-shell steps only; machine-learned potential)

**CC/C(=C/N)N(S)S**

| product | reaction energy (kcal/mol) | barrier (kcal/mol) |
|---|---|---|
| CC/C(C=N)=N\S.S | -5.0 ± 0.6 | 21.4 ± 2.1 |
| CC/C(=C/N)N=S.S | 3.7 ± 0.6 | 40.0 ± 2.1 |
| CCC(C=N)N(S)S | 0.3 ± 0.6 | 42.1 ± 0.6 |
| C/C=C(\C=N)NS.S | 1.3 ± 0.6 | 82.9 ± 0.6 |

**CCC[C@H]1S[C@H]1C(C)=O**

| product | reaction energy (kcal/mol) | barrier (kcal/mol) |
|---|---|---|
| CC/C=C\S/C=C(/C)O | 8.3 ± 0.6 | 46.2 ± 0.7 |
| CC/C=C/C(S)C(C)=O | 2.9 ± 0.6 | 56.6 ± 0.6 |
| CCC/C=C(/S)C(C)=O | 2.0 ± 0.6 | 57.6 ± 2.1 |
| CCCC1S/C1=C(\C)O | 16.3 ± 0.6 | 66.5 ± 0.6 |

**O=N/C(Cl)=C(/F)C1=NCC1**

| product | reaction energy (kcal/mol) | barrier (kcal/mol) |
|---|---|---|
| FC1=C2CCN2ON=C1Cl | 16.6 ± 0.7 | 23.8 ± 0.7 |
| C=NC(=C)/C(F)=C(/Cl)N=O | -4.2 ± 0.7 | 31.9 ± 0.7 |
| F[C@]12C(Cl)=NO[C@]13CCN23 | -10.5 ± 0.7 | 42.4 ± 0.7 |
| FC1=C=NCCO/N=C\1Cl | -0.9 ± 0.7 | 51.6 ± 0.7 |

**C[C@@H](CN)N(C)[C@H](C)N**

| product | reaction energy (kcal/mol) | barrier (kcal/mol) |
|---|---|---|
| CC=N.CNC(C)CN | 11.3 ± 0.6 | 51.5 ± 0.6 |
| C=N.CCN(C)C(C)N | 20.4 ± 0.6 | 96.2 ± 0.7 |

**C=C(C)c1cnon1.CN(S)C#CN**

| product | reaction energy (kcal/mol) | barrier (kcal/mol) |
|---|---|---|
| CN(S)C(=C=N)C(C)(C)c1cnon1 | -36.1 ± 1.0 | 24.8 ± 1.0 |
| C=C(C)C1(C(=C=N)N(C)S)C=NON1 | -1.6 ± 1.0 | 30.7 ± 1.0 |

**CCC(NC)SC**

| product | reaction energy (kcal/mol) | barrier (kcal/mol) |
|---|---|---|
| CC/C=N/C.CS | 16.1 ± 0.5 | 42.0 ± 0.5 |
| C/C=C/NC.CS | 21.1 ± 0.5 | 48.6 ± 0.5 |
| C=S.CCCNC | 28.9 ± 0.5 | 68.8 ± 2.1 |
| C/C=C/SC.CN | 17.9 ± 0.5 | 72.2 ± 0.5 |
| CNC(C)CSC | -0.4 ± 0.5 | 85.7 ± 0.5 |
| C/N=C/SC.CC | 12.4 ± 0.5 | 104.8 ± 0.5 |

**C[C@H]1O[C@@H]1N.C[Si](C)(N)S**

| product | reaction energy (kcal/mol) | barrier (kcal/mol) |
|---|---|---|
| CC(C=N)O[Si](C)(C)S.N | -21.9 ± 0.7 | 15.6 ± 0.7 |
| C[C@@H](O)[C@@H](N)C[Si@@](C)(N)S | -27.1 ± 0.7 | 40.7 ± 0.7 |
| CCOC(N)S[Si](C)(C)N | -20.3 ± 0.7 | 41.8 ± 0.7 |
| C.C[C@H](C=N)O[Si@@](C)(N)S | -38.2 ± 0.7 | 46.5 ± 0.7 |

**C=C=C=C(NC=C)SOC**

| product | reaction energy (kcal/mol) | barrier (kcal/mol) |
|---|---|---|
| C=C=C1C[CH-][NH+]=C1SOC | -1.6 ± 0.7 | 26.9 ± 0.7 |
| C=C=CC(=S)NC=C.C=O | -22.0 ± 0.7 | 38.0 ± 0.7 |
| C=C/N=C(/C#CC)SOC | -10.2 ± 0.7 | 46.5 ± 0.7 |
| C=C=C/C(=N/C=C)SOC | -9.6 ± 0.7 | 49.3 ± 0.7 |
| C=[C-]/[NH+]=C(\C#CC)SOC | 32.3 ± 0.7 | 68.4 ± 0.7 |
| C=C=C1CCN=C1SOC | -28.6 ± 0.7 | 72.7 ± 0.7 |

**CP[C@H](F)C[C@H](C)F**

| product | reaction energy (kcal/mol) | barrier (kcal/mol) |
|---|---|---|
| C/P=C/CC(C)F.F | 12.2 ± 0.6 | 54.2 ± 0.6 |
| C/P=C\CC(C)F.F | 12.2 ± 0.6 | 58.7 ± 0.6 |
| C/C=C/C(F)PC.F | 16.5 ± 0.6 | 64.1 ± 0.6 |
| C=CCC(F)PC.F | 18.3 ± 0.6 | 64.9 ± 0.6 |

**C=N[C@H](O)C[C@@H](C)N**

| product | reaction energy (kcal/mol) | barrier (kcal/mol) |
|---|---|---|
| C/N=C/O.C=C(C)N | 11.8 ± 0.6 | 49.5 ± 0.6 |
| C=N.CC(N)CC=O | 18.9 ± 0.6 | 50.7 ± 0.6 |
| C=NC(O)CCCN | 6.2 ± 0.6 | 116.3 ± 0.6 |

**CCC1OCC(=O)CC1(C)C**

| product | reaction energy (kcal/mol) | barrier (kcal/mol) |
|---|---|---|
| C=C(O)CC(C)(C)C(=O)CC | 5.5 ± 0.5 | 71.9 ± 0.4 |
| CCC1OCC(O)=CC1(C)C | 8.4 ± 0.4 | 73.6 ± 0.4 |
| CCC1OC=C(O)CC1(C)C | 8.6 ± 0.4 | 74.2 ± 0.5 |

**C/N=C1/CC[C@H]1[C@@H](C)Cl**

| product | reaction energy (kcal/mol) | barrier (kcal/mol) |
|---|---|---|
| C=CC1CC/C1=N/C.Cl | 21.6 ± 0.6 | 56.2 ± 0.6 |
| C/N=C1/CC[C@@H](C)[C@H]1Cl | -18.5 ± 0.6 | 61.8 ± 0.6 |
| C=C=NC.C=CC(C)Cl | 29.9 ± 0.6 | 66.8 ± 2.1 |
| C=CCl.CNC1=CCC1 | 34.6 ± 0.6 | 70.2 ± 0.7 |
| CNC1=CC[C@H]1[C@@H](C)Cl | 3.5 ± 0.6 | 81.3 ± 0.6 |
| C/C=C/C(CCCl)=N\C | -4.3 ± 0.6 | 81.7 ± 2.1 |